Calculated reactions (gas phase, electronic energies; relative to separate molecules; closed-shell steps only; from a machine-learned potential)

C[SiH2]C1=C(C)OCO1
- C[SiH2]C1(C(C)=O)CO1: barrier 2.41 ± 0.02 eV  ([1,3] shift of a group)
- C[SiH2]C1=[O+][CH-]OC1C: barrier 3.01 ± 0.03 eV  (hydrogen shift)
- CO/C(=[SiH]\C)C(C)=O: barrier 3.12 ± 0.03 eV
- C=C=C(OCO)[SiH2]C: barrier 3.60 ± 0.02 eV


OB1CSCC1F
- C=CSCB(O)F: barrier 1.38 ± 0.02 eV
- O[B-]1(F)CC=[S+]C1: barrier 1.52 ± 0.02 eV
- O[B-]1=C(F)C[SH+]C1: barrier 2.71 ± 0.02 eV  (hydrogen shift)
- CSCC(F)B=O: barrier 2.94 ± 0.02 eV


C=C(C)C(=O)/C=C\C(O)C(C)(C)C
- C=CC(=O)C(=C)C.CC(C)(C)C=O: barrier 3.99 ± 0.02 eV
- C=C(C)C(=O)/C=C\C=O.CC(C)C: barrier 3.99 ± 0.02 eV


O=CC(=C=S)SCO
- OCSC1=COC1=S: barrier 1.22 ± 0.02 eV  (ring closure (ring of 4))
- OC1OCSC1=C=S: barrier 2.03 ± 0.02 eV
- O=CC#CS.OC=S: barrier 2.22 ± 0.03 eV
- C=O.O=CC(=S)C=S: barrier 2.25 ± 0.03 eV  (loss of formaldehyde)


CN1OCC[C@]2(O)C[C@]12N
- CN1OCCC(=O)C1(C)N: barrier 3.14 ± 0.03 eV


O=C(/C=C/C(O)S)C(F)F
- O.O=C(/C=C/C=S)C(F)F: barrier 1.92 ± 0.03 eV  (loss of water)
- O=C/C=C/C(=O)C(F)F.S: barrier 2.09 ± 0.03 eV  (loss of hydrogen sulfide)
- O=C(C[C@H]1S[C@H]1O)C(F)F: barrier 2.23 ± 0.03 eV
- O=C(C[C@H]1S[C@@H]1O)C(F)F: barrier 2.49 ± 0.03 eV
- OC(=C=CC(O)S)C(F)F: barrier 3.21 ± 0.03 eV  ([1,3] hydrogen shift)
- OC(/C=C/C(O)S)=C(F)F: barrier 3.38 ± 0.03 eV  ([1,3] hydrogen shift)


CCSSC#N.N=C=C(O)F
- CCSSC(=N)C(=N)C(=O)F: barrier 0.39 ± 0.03 eV  (addition)
- CCSS[C]NC(=N)C(=O)F: barrier 1.25 ± 0.03 eV  (addition)
- CCSSC#[NH+].N=C=C([O-])F: barrier 1.77 ± 0.03 eV  (hydrogen transfer between molecules)
- CCSC(=N)C(=O)F.N=C=S: barrier 1.86 ± 0.10 eV


NC[C@H]1COC[C@@H](CO)P1
- C=C1COCC(CO)P1.N: barrier 2.95 ± 0.03 eV  (loss of ammonia)
- C=C(CO)PC(CN)CO: barrier 3.21 ± 0.03 eV
- C=O.NCC1COCCP1: barrier 4.22 ± 0.03 eV  (loss of formaldehyde)